Loss of methane, calculated reaction energy and barrier (gas phase, no zero-point energy; products apart, ions in contact; closed-shell steps only; machine-learned potential)

(reaction energy, barrier; kcal/mol)
C[C@@H]1CC[C@@](C)(N)[C@H](O)C1 → C.C[C@@H]1CCC(=N)[C@H](O)C1: 11.5 ± 0.7, 88.4 ± 2.1
CC(=O)CC(O)COS(C)(=O)=O → C.CS(=O)(=O)OCC1CC(=O)O1: 12.5 ± 0.8, 86.8 ± 0.8
C=CCC(C)(O)CC(=O)CC → C.C=CCC(=O)CC(=O)CC: 12.3 ± 0.5, 95.0 ± 0.5
C=C(C)/C(O)=C(/C)O → C.C=C(C)C(O)=C=O: 22.2 ± 0.3, 90.1 ± 0.3
C=CB(O)/C(C)=C(/C)S → C.C=CB(O)C(C)=C=S: 13.6 ± 0.6, 73.2 ± 0.6
CC(N)(O)CB([O-])O → C.N=C([O-])CB(O)O: -4.0 ± 0.6, 52.6 ± 0.6
C[C@@]1(C[C@](C)(N)O)C[C@H]1S → C.C[C@@]1(CC(N)=O)C[C@H]1S: -4.8 ± 0.7, 77.9 ± 0.7
CC(=O)NN1C=CCC1 → C.O=C=NN1C=CCC1: 21.9 ± 0.6, 82.5 ± 0.6
CC[C@@H](O)[C@@H](S)C(C)(C)CC → C.CC[C@@H](O)[C@]1(S)CC1(C)C: 20.9 ± 0.8, 108.3 ± 2.1
COC(=O)CC(O)CP(C)(C)=O → C.C=[P+]([O-])CC(O)CC(=O)OC: 46.5 ± 0.8, 97.7 ± 0.8
CO[C@@H]([SiH3])O[C@H](Cl)OC → C.CO[C@@H]1O[C@H](Cl)O[SiH2]1: -38.3 ± 0.6, 73.8 ± 0.6
C[C@@]1(CN)COC[C@@]1(C)N → C.CC1(CN)COCC1=N: 11.8 ± 0.7, 87.4 ± 2.1
C/C(N)=N\PC(F)=S → C.N=C=NPC(F)=S: 21.0 ± 0.6, 94.2 ± 0.6